[4+2] cycloaddition, calculated (electronic energies, gas phase; relative to separate molecules; ±0.8 kcal/mol)

(barrier, reaction energy; kcal/mol)
C#CC(=S)N=C.C=C1[SiH2]C1F | C=NC1=C=C[C@@]2(CS1)[SiH2][C@@H]2F | 13 | -30
CC(=O)OBr.Oc1ccco1 | C[C@@]1(OBr)O[C@]2(O)C=C[C@H]1O2 | 27 | 9
C=C1CCC=N1.S=C=NC1CN1 | S=C1CC2=N[C@@H](CC2)N1[C@H]1CN1 | 35 | 16
C#CN(C)C#C.C=C1C=CC1F | C#CN(C)C1=CCC2=C[C@@H]1[C@@H]2F | 31 | -23
CC(=O)C=N.CC1C=C(F)N1 | CC1=CN[C@@H]2[C@H](C)N[C@]2(F)O1 | 29 | -35
C#C/C(C)=N\O.CCC1=NC1Br | CC[C@@]12[C@@H](Br)N1C=C=C(C)N2O | 32 | -2
C#CC1=[S+][BH2-]1.CB1C=CCC1 | CB1CCC2C1C=C=C1[BH2-][S+]12 | 17 | -17
C#CP(C)C=N.C/C=C/C(=O)P | CC1C=C(P)OC=C1P(C)C=N | 27 | -41
C#CC(Br)=C=O.O=C[C@@]12C[C@@H]1N2 | O=C1C(Br)=C=CO[C@@H]1[C@@]12C[C@@H]1N2 | 37 | -5
C#CC(Br)=C=O.O=C[C@@]12C[C@@H]1N2 | O=C1O[C@@H]([C@@]23C[C@@H]2N3)C=C=C1Br | 23 | -18
C=CC(N)=S.S=CC1=CS1 | NC1=CC[C@@H]2S[C@]2(C=S)S1 | 2 | -55
C#CC(=S)N=C.C=C1[SiH2]C1F | C=NC1=C=CC[C@@]2([SiH2][C@@H]2F)S1 | 15 | -31